CS(=O)c1ccccc1 with 8 partners: lowest computed barriers found (gas phase, no zero-point energy; reactants and products apart; ±0.8 kcal/mol)

methylamine: CNc1ccccc1.CSO, barrier 36.1 kcal/mol, ΔE -4.6 kcal/mol
borane: BC1C=CCC=C1S(C)=O, barrier 37.3 kcal/mol, ΔE -2.1 kcal/mol
hydrogen fluoride: C[S+](O)C1=C[CH-]C=CC1F, barrier 38.7 kcal/mol, ΔE 37.2 kcal/mol
methyl vinyl ether: COC1CC2C=CC1(S(C)=O)C=C2, barrier 41.4 kcal/mol, ΔE 3.9 kcal/mol
dimethylborane: CB(C)C1C=CCC(S(C)=O)=C1, barrier 41.7 kcal/mol, ΔE -1.3 kcal/mol
ammonia: C[S+](O)C1=C[CH-]C=CC1N, barrier 43.3 kcal/mol, ΔE 34.8 kcal/mol
methanol: COc1ccccc1.CSO, barrier 48.5 kcal/mol, ΔE -0.8 kcal/mol
hydrogen cyanide: [CH2-][S+](OC=N)c1ccccc1, barrier 52.8 kcal/mol, ΔE 17.5 kcal/mol